Computed reactions, easiest found (electronic energies, gas phase; reactants and products apart; closed-shell steps only; machine-learned potential)

From CNOCC(=O)C(C)=O
1. CNO/C=C(\O)C(C)=O; Ea = 47.2 ± 0.6 kcal/mol, ΔE 0.0 ± 0.6 kcal/mol
2. CC(=O)C(=O)C=O.CN; Ea = 49.0 ± 0.6 kcal/mol, ΔE -16.5 ± 0.6 kcal/mol  (loss of methylamine)
3. C=N.CC(=O)C(=O)CO; Ea = 58.8 ± 0.6 kcal/mol, ΔE -18.5 ± 0.6 kcal/mol
4. CNO/C=C(/O)C(C)=O; Ea = 71.7 ± 0.6 kcal/mol, ΔE 3.2 ± 0.6 kcal/mol  ([1,3] hydrogen shift)

From CN(S)NCBr.ClCC1=CCO1
1. CN(NCBr)SC1(CCl)CCO1; Ea = 28.6 ± 0.9 kcal/mol, ΔE -30.8 ± 0.8 kcal/mol  (addition)
2. SN(CC1(CCl)CCO1)NCBr; Ea = 59.2 ± 2.2 kcal/mol, ΔE -28.9 ± 0.8 kcal/mol  (addition)

From C=C1CSN(C)CO1
1. C=NCOC(=C)CS; Ea = 68.3 ± 2.1 kcal/mol, ΔE 3.1 ± 0.6 kcal/mol
2. C.C=C1CSN=CO1; Ea = 72.7 ± 2.1 kcal/mol, ΔE -1.5 ± 0.6 kcal/mol  (loss of methane)
3. C=C=CSN(C)CO; Ea = 81.8 ± 0.6 kcal/mol, ΔE 23.0 ± 0.6 kcal/mol
4. C=NSCC(=O)CC; Ea = 84.2 ± 0.6 kcal/mol, ΔE -12.2 ± 0.6 kcal/mol
5. C=CCSN=C.C=O; Ea = 84.7 ± 0.6 kcal/mol, ΔE 25.2 ± 0.6 kcal/mol  (loss of formaldehyde)
6. CC12CSN(CO1)C2; Ea = 88.0 ± 0.6 kcal/mol, ΔE -17.2 ± 0.6 kcal/mol

From COCO/C=N\C[SiH3]
1. COC.O=C/N=C\[SiH3]; Ea = 61.5 ± 0.6 kcal/mol, ΔE 18.1 ± 0.6 kcal/mol
2. C=O.CO/C=N\C[SiH3]; Ea = 62.0 ± 0.6 kcal/mol, ΔE 16.9 ± 0.6 kcal/mol  (loss of formaldehyde)
3. C=NC[SiH2]OCOC; Ea = 65.7 ± 0.6 kcal/mol, ΔE -27.7 ± 0.6 kcal/mol
4. COCO/C=N\[SiH2]C; Ea = 84.0 ± 0.6 kcal/mol, ΔE -29.0 ± 0.6 kcal/mol
5. [SiH3]CNC1COCO1; Ea = 92.1 ± 0.6 kcal/mol, ΔE -6.8 ± 0.6 kcal/mol